Calculated reactions, lowest barriers found (gas phase, electronic energies; products apart; closed-shell steps only)

{"reactant": "C=C(C)C1(F)NCCCO1", "reactions_kcal_mol": [{"product": "C=C(C)C1=NCCCO1.F", "barrier": 30.0, "reaction_energy": 6.8, "error": 0.7, "type": "loss of hydrogen fluoride"}, {"product": "C=C(C)C(=O)NCCCF", "barrier": 66.6, "reaction_energy": -8.1, "error": 0.7}, {"product": "C=C(C)/C(F)=N/CCCO", "barrier": 67.4, "reaction_energy": 10.1, "error": 0.7}, {"product": "C=C(C)/C(F)=N\\CCCO", "barrier": 69.0, "reaction_energy": 12.7, "error": 0.7}]}

{"reactant": "CC1/C(=C/F)NBC/C1=N\\N", "reactions_kcal_mol": [{"product": "CC1=C(NN)CBN/C1=C\\F", "barrier": 64.6, "reaction_energy": 5.5, "error": 0.8, "type": "[1,3] hydrogen shift"}, {"product": "C[C@@H]1[C@]2(N=N)CBN[C@]12CF", "barrier": 66.1, "reaction_energy": 17.7, "error": 0.8}, {"product": "BN/C(=C\\F)C(C)C(=C)N=N", "barrier": 82.2, "reaction_energy": 43.8, "error": 0.8}]}

{"reactant": "CC1=C(Cl)SC1", "reactions_kcal_mol": [{"product": "C=C(C)C(=S)Cl", "barrier": 28.7, "reaction_energy": -4.6, "error": 0.4, "type": "ring opening"}, {"product": "CC1=C(SCl)C1", "barrier": 79.3, "reaction_energy": 32.9, "error": 0.4}, {"product": "C/C(Cl)=C1\\CS1", "barrier": 90.7, "reaction_energy": 6.2, "error": 0.4}]}

{"reactant": "C=C1CC(C(C)=O)P(F)CO1", "reactions_kcal_mol": [{"product": "C=C1C/C=C(/C)OP(F)CO1", "barrier": 68.5, "reaction_energy": -0.3, "error": 2.1, "type": "[1,3] shift of a group"}, {"product": "C=C1CO/C(C)=C/P(F)CO1", "barrier": 72.2, "reaction_energy": 35.3, "error": 2.2, "type": "[3,3] sigmatropic shift"}, {"product": "CC(=O)C1CC(=O)CCP1F", "barrier": 75.9, "reaction_energy": -25.1, "error": 2.2, "type": "[1,3] shift of a group"}, {"product": "C=C=CC(C(C)=O)P(F)CO", "barrier": 79.4, "reaction_energy": 24.8, "error": 0.8}, {"product": "C=C1CCP(F)CO1.C=C=O", "barrier": 92.3, "reaction_energy": 29.9, "error": 0.8, "type": "loss of ketene"}]}